Computed barriers and reaction energies (gas phase, electronic energies; products apart; from a machine-learned potential, ±0.5 kcal/mol)

reactant: C=C/C(=[C:1](\Br)PC)[CH:2](C)[O:3][CH3:4]
product: C=C/C([CH:1](Br)PC)=[CH:2]\C.[O:3]=[CH2:4]
bonds: broken C2-O3, C4-H5; formed C1-H5
barrier: 54 kcal/mol
reaction energy: 12 kcal/mol


reactant: Oc1cn[cH:1][o:2]1
product: O/C(=C/[N+]#[CH:1])[O-:2]
bonds: broken C1-O2
barrier: 40 kcal/mol
reaction energy: 31 kcal/mol

reactant: c1n[cH:1]c([OH:2])o1
product: C1=N[CH2:1]C(=[O:2])O1
bonds: broken O2-H3; formed C1-H3
barrier: 68 kcal/mol
reaction energy: -13 kcal/mol

reactant: c1nc[o:2][c:1]1[OH:3]
product: C(/N=C\[OH:2])=[C:1]=[O:3]
bonds: broken C1-O2, O3-H4; formed O2-H4
barrier: 68 kcal/mol
reaction energy: 19 kcal/mol

reactant: O[c:1]1ocn[cH:2]1
product: O[CH:1]1OC=N[C:2]1
bonds: broken C2-H3; formed C1-H3
barrier: 78 kcal/mol
reaction energy: 67 kcal/mol

reactant: c1n[cH:1]oc1[OH:2]
product: C1=N[CH2:1]OC1=[O:2]
bonds: broken O2-H3; formed C1-H3
barrier: 100 kcal/mol
reaction energy: -9 kcal/mol